Loss of butadiene, calculated barrier (gas phase, electronic energies; closed-shell steps only; machine-learned potential, ±0.6 kcal/mol)

(barrier; kcal/mol)
- C=CC(C)N(O)C=C → C/C=N/O.C=CC=C: 45.8
- C=CCCOC(=C)OC → C=CC=C.COC(C)=O: 39.4
- C=CC(C)OC(=C)N → C=CC=C.CC(N)=O: 37.7
- C=CCCOC(=C)OC → C=C(O)OC.C=CC=C: 65.0
- C=CC(C)OC(=C)N → C=C(N)O.C=CC=C: 60.9